[1,3] hydrogen shift: 25 computed examples (electronic energies, gas phase; closed-shell steps only)

(barrier, reaction energy; kcal/mol)
C#CC[C+](C)CCOC → C#CCC(C)C/C=[O+]\C: 16.9 ± 0.4, -19.4 ± 0.4
OC1=NSPC(=C=CBr)N1 → O=C1NSPC(=C=CBr)N1: 33.2 ± 0.7, -12.9 ± 0.7
CN/C(O)=N/C=C(\C)C(=S)Br → C[NH2+]C(=O)/N=C/C(C)=C(\[S-])Br: 41.4 ± 0.8, +15.5 ± 0.8
On1ccnn1 → [O-]n1ccn[nH+]1: 41.8 ± 0.4, +5.5 ± 0.4
CS(=O)C1C=CC=C1 → C[S+](O)[c-]1cccc1: 42.0 ± 0.6, +13.3 ± 0.6
COC(N)=C=C1CC1 → COC(=N)C=C1CC1: 44.1 ± 0.6, -27.9 ± 0.6
CCC1CC(=O)N1CS → CCC1CC(=O)[NH+]1C[S-]: 46.2 ± 0.6, +38.5 ± 0.6
O=C(O)Cn1ccnn1 → [O-]/C(O)=C\n1ccn[nH+]1: 59.1 ± 0.6, +24.2 ± 0.6
CC1(N=O)OCCCC1=S → CC1(N=O)OCCC=C1S: 59.3 ± 0.7, +1.1 ± 0.7
C=C(NCOC)OC → COC/N=C(/C)OC: 60.2 ± 0.6, -5.8 ± 0.6
O=CCP1SS1 → O/C=C\P1SS1: 61.6 ± 0.4, +4.9 ± 0.4
C[SiH2]/C=C(\C)CC=N → C[SiH2]/C=C(C)/C=C/N: 61.7 ± 0.6, -4.0 ± 0.6
C=C(/C=C/O)N=C=O → C=C(CC=O)N=C=O: 61.8 ± 0.6, -3.8 ± 0.6
CC(=S)CN(CO)CF → C=C(S)CN(CO)CF: 62.0 ± 0.7, +5.5 ± 0.6
CC(C)C(=S)CBr → CC(C)=C(S)CBr: 62.5 ± 0.5, +0.6 ± 0.5
BC(F)C(O)=C(Cl)Cl → BC(F)C(=O)C(Cl)Cl: 64.3 ± 0.6, -6.7 ± 0.6
CC/C(=C/N(N)O)CON → CC/C(=[C-]/N([NH3+])O)CON: 67.1 ± 0.7, +65.6 ± 0.7
C=CNCP1[C@@H](C)SC[C@H]1O → C/C=N/CP1[C@@H](C)SC[C@H]1O: 68.6 ± 0.8, -4.1 ± 0.8
CC(=O)NCl → C=C(O)NCl: 69.2 ± 0.4, +21.2 ± 0.4
[N-]=[N+]=NC(=O)CBr → [N-]=[N+]=N/C(O)=C\Br: 70.0 ± 0.5, +20.9 ± 0.5
CC(=O)C(S)CF → C=C(O)C(S)CF: 72.6 ± 0.5, +12.7 ± 0.5
CC(=O)[C@H](C)[C@H](Cl)CN → C=C(O)[C@H](C)[C@H](Cl)CN: 73.2 ± 0.6, +12.1 ± 0.6
Oc1cnn[nH]1 → [OH2+]c1cn[n-]n1: 74.0 ± 0.4, +65.9 ± 0.4
N=C1CCC(F)=C1Cl → NC1=CCC(F)=C1Cl: 75.0 ± 0.6, +6.0 ± 0.6
C#CCC/C(OC(C)=O)=[O+]/C → C#CCC/C(OC(=C)O)=[O+]/C: 83.1 ± 0.5, +21.1 ± 0.4